Calculated relative energies of isomers, kJ/mol (electronic energies, gas phase; best shapes found; machine-learned potential)

isomer,energy
C=CC(=O)C(=S)CCC,0
CCCC(=S)C1=CCO1,96 ± 3
CC/C=C(\S)C1=CCO1,107 ± 3
CCC/C(S)=C1\C=CO1,123 ± 3
CCC/C([S-])=C1/CC=[O+]1,221 ± 9
CCC/C([S-])=C1\CC=[O+]1,235 ± 9
CCCC1=[S+]C/1=C/C[O-],358 ± 9

isomer,energy
CC(C)(N)CSC=N,0
CC(C)(N)C/C=N/S,41 ± 2
CC(C)(N)/C=C/NS,68 ± 2
CC(C)(N)CC1NS1,68 ± 2

isomer,energy
CN1CON=C1N=C=O,0
OC1=NC2=NOCN2C1,10 ± 3
C[n+]1conc1/N=C/[O-],43 ± 3
CC/N=C(\N=O)N=C=O,84 ± 9
C=[N+]1CON=C1/N=C/[O-],176 ± 3

isomer,energy
C=C=CC(=S)N=C,0
C#C/C=C(\S)N=C,22 ± 2
C#CC1CN=C1S,46 ± 2

isomer,energy
C=CC(=O)C(C)N,0
CC1NCC=C1O,6 ± 2
C=C[C@]1(O)N[C@H]1C,84 ± 2
C=C[C@]1(O)C[C@H]1N,85 ± 2
C=C=C(O)C(C)N,100 ± 2

isomer,energy
C[C@H]1NCC(C)(C)[C@]1(C)O,0
CC(C)[C@]1(C)OCN[C@@H]1C,25 ± 3
C=N[C@H](C)[C@@](C)(O)C(C)C,55 ± 3
CC(C)CN1[C@H](C)[C@]1(C)O,85 ± 3

isomer,energy
C=C1SCCC1(C)Cl,0
C=C1S[C@H](C)[C@]1(C)Cl,59 ± 2
C=CC(C)(Cl)C(C)=S,82 ± 2
C=CC(C)(Cl)C(=C)S,102 ± 2

isomer,energy
C[C@]12C=NC[C@H]1C(=O)OC2,0
COC(=O)C1C=NC=C1C,67 ± 3
C=C1C=NCC1C(=O)OC,72 ± 3
C=NC1OC(OC)=CC1=C,206 ± 3
C=NC1C/C1=C\C(=O)OC,239 ± 3

isomer,energy
C[C@H]1NSC[C@H]1N,0
CC(=N)C(C)NS,43 ± 2
C[C@H]1NS[C@@]1(C)N,55 ± 2
C=C(N)C(C)NS,57 ± 2

isomer,energy
CSNN1CCSC1=O,0
C=CN(NSC)C(=O)S,69 ± 3
CSN1N2CCSC21O,160 ± 3
[CH2-][SH+]NN1CCSC1=O,202 ± 3